Hydrogen transfer between molecules, calculated (gas phase, electronic energies; relative to separate molecules; products in contact; machine-learned potential)

reaction energy, barrier in kcal/mol
C=NCC(=S)Cl.CN(C)/C=N/O | C=N/C=C(/[S-])Cl.CN(C)/C=[NH+]/O | 0.3 ± 0.9 | 11.4 ± 0.8
N=C(N)CS.OCC(=S)C=S | NC(=[NH2+])CS.O/C=C(\[S-])C=S | -9.1 ± 0.8 | 11.6 ± 0.8
CNSC(=N)N.O=C(F)CF | CNSC(N)=[NH2+].[O-]/C(F)=C\F | 24.7 ± 0.8 | 25.6 ± 0.8
CC/P(=[NH+]\[O-])=[O+]\[O-].[SiH3]/C=C1\CN1 | CCP(NO)O[O-].[SiH2]=CC1=[NH+]C1 | 11.6 ± 2.2 | 26.5 ± 2.6
C/N=C(\O)CO.CC1=C(S)CO1 | C/N=C(\[O-])CO.CC1OCC1=[SH+] | 43.3 ± 0.8 | 53.0 ± 0.8